Calculated reactions, lowest barriers found (electronic energies, gas phase; reactants and products apart; closed-shell steps only)

reaction, barrier, reaction energy (kcal/mol)
CN1[C@H]2O[C@]21C>>C/N=C(\C)C=O,2.6 ± 0.4,-66.7 ± 0.4
CN1[C@H]2O[C@]21C>>C/N=C/C(C)=O,3.0 ± 0.4,-69.9 ± 0.4
C#C/C(O)=N\CC>>C#CC(=O)NCC,33.7 ± 0.5,-12.1 ± 0.5
C#C/C(O)=N\CC>>C=NC(O)=C=CC,75.2 ± 0.5,9.4 ± 0.5
C=C1CN1CS.O=c1ncoo1>>C=C1CN1CSC1NC(=O)OO1,34.2 ± 0.8,-13.4 ± 0.8
C=C1CN1CS.O=c1ncoo1>>O=C1OOC2C/C(=N\CS)CN12,37.1 ± 0.8,-52.0 ± 0.8
C=C1CN1CS.O=c1ncoo1>>SC/N=C1/COC2(C1)N=COO2,43.7 ± 0.8,-36.4 ± 0.8
C=C1CN1CS.O=c1ncoo1>>C=C1CN1CSC1(O)N=COO1,44.3 ± 0.9,0.8 ± 0.8
C=C1CN1CS.O=c1ncoo1>>SCN1C[C@]12COC1=N[C@@H]2OO1,63.8 ± 0.8,43.1 ± 0.8
C=C1CN1CS.O=c1ncoo1>>OC1(CC2=CN2CS)N=COO1,65.3 ± 0.8,23.9 ± 0.8
C=CC1=C(C)N(C)N1>>C=CC(=N)/C(C)=N/C,24.6 ± 0.6,-32.5 ± 0.6
C=CC1=C(C)N(C)N1>>C=CC1N=[N+](C)[C-]1C,46.4 ± 0.6,20.2 ± 0.6
C=CNCC(C)(C)CC=S>>C=CNC=C(C)C.C=CS,50.0 ± 0.7,21.5 ± 0.7
C=CNCC(C)(C)CC=S>>C/C=[NH+]/CC(C)(C)/C=C/[S-],55.6 ± 0.7,25.9 ± 0.7
C=CNCC(C)(C)CC=S>>C/C=N/CC(C)(C)CC=S,63.3 ± 0.7,-5.2 ± 0.7
C=CNCC(C)(C)CC=S>>[CH-]=C[NH2+]CC(C)(C)CC=S,75.4 ± 0.7,68.0 ± 0.7
C=CNCC(C)(C)CC=S>>C=CN(C=S)CC(C)(C)C,86.2 ± 0.7,-13.4 ± 0.7
C=CNCC(C)(C)CC=S>>CC1(CC=S)CC[CH-][NH2+]C1,99.5 ± 0.7,45.6 ± 0.7
O=C=C=C1N[C@H]2N[C@@H]12>>[O-]C#Cc1c[nH+]c[nH]1,33.8 ± 2.1,-40.1 ± 0.7
O=C=C=C1N[C@H]2N[C@@H]12>>N=CNC=C=C=C=O,38.3 ± 0.6,-17.0 ± 0.6
O=C=C=C1N[C@H]2N[C@@H]12>>NC(=C=C=O)C1C=N1,42.3 ± 0.7,-13.1 ± 0.6
O=C=C=C1N[C@H]2N[C@@H]12>>NC1C=NC1=C=C=O,55.7 ± 0.6,-10.3 ± 0.6
C=C[C@H](C)[C@@H](CS)OCO>>C[C@@H]1[C@H](OCO)CS[C@H]1C,47.1 ± 0.7,-23.6 ± 0.7
C=C[C@H](C)[C@@H](CS)OCO>>C=C[C@H](C)[C@H](O)CS.C=O,47.9 ± 0.7,14.2 ± 0.7
C=C[C@H](C)[C@@H](CS)OCO>>C[C@H]1CCSC[C@H]1OCO,54.7 ± 2.1,-22.2 ± 0.7
C=C[C@H](C)[C@@H](CS)OCO>>C=CC(C)/C=C/S.OCO,64.9 ± 0.7,13.8 ± 0.7
C=C[C@H](C)[C@@H](CS)OCO>>C=CC(C)COCO.C=S,75.6 ± 0.7,26.7 ± 0.7
C=C[C@H](C)[C@@H](CS)OCO>>C[C@H]1[C@@H](O)CCO[C@@H]1CS,89.0 ± 0.7,-21.7 ± 0.7
C=C/C=C(\F)C/N=C(/C)CN>>C\C=C/C(F)=C/N=C(/C)CN,68.5 ± 0.8,-2.8 ± 0.8
C=C/C=C(\F)C/N=C(/C)CN>>C=CC=C=C/N=C(/C)CN.F,76.5 ± 0.8,24.0 ± 0.8
C=C/C=C(\F)C/N=C(/C)CN>>C=CC#CF.C=NC(C)CN,89.6 ± 0.8,58.7 ± 0.8